Calculated relative energies of isomers, kcal/mol (gas phase, electronic energies; best shapes found; from a machine-learned potential, ±0.4 kcal/mol)

isomer,energy
C/N=C\NC=N,0.0
NC1C=NCN1,0.3
C=NC(N)C=N,15.1
N=C/C=N\CN,16.6
C=N[C@H]1N[C@H]1N,27.4